Computed reactions and their energies (gas phase, no zero-point energy; products apart; machine-learned potential, ±0.5 kcal/mol)

C=C(C)[C:1](Cl)([NH2:2])[Cl:3]>>C=C(C)[C:1](Cl)=[NH:2].[ClH:3]
broken C1–Cl3, N2–H4; formed Cl3–H4
reaction energy 5 kcal/mol

C[C:2](=[CH2:1])[C:3](N)(Cl)[Cl:4]>>C[C@@:2]1([Cl:4])[CH2:1][C@:3]1(N)Cl
broken C3–Cl4; formed C1–C3, C2–Cl4
reaction energy 7 kcal/mol

C[C:2](=[CH2:1])[C:3](Cl)([NH2:4])[Cl:5]>>C[C:2]([CH3:1])([C:3](Cl)=[NH:4])[Cl:5]
broken C3–Cl5, N4–H6; formed C1–H6, C2–Cl5
reaction energy -10 kcal/mol